Loss of water, calculated barrier and reaction energy (gas phase, electronic energies; products apart; closed-shell steps only; ±0.7 kcal/mol)

barrier, reaction energy in kcal/mol
- C=C=C(N=C)C(C)O → C=C=C(C=C)N=C.O: 71, 13
- C=NCCCO → C=CCN=C.O: 74, 15
- O=C(O)C1C=COC=C1 → O.O=C=C1C=COC=C1: 77, 34
- N=C(N)O → N#CN.O: 71, 19
- C/N=C/CCO → C=C/C=N/C.O: 69, 12
- C[C@@H]1[C@H]2C[C@](C)(C2)[C@]1(N)O → C[C@H]1C(=N)[C@]2(C)C[C@H]1C2.O: 51, 12
- C[C@@]1(NO)N[C@@H](O)P1CCN → CC1(NO)N=CP1CCN.O: 57, 16
- COC[C@@H](CS)[C@@H](C)NO → COCC(CS)C(C)=N.O: 61, -28
- CC(C)(S)C(N)O → CC1(C)SC1N.O: 37, 12
- C=C(/N=C/C)[C@@H]1N[C@@]1(C)O → C=C(/N=C/C)C1N=C1C.O: 64, 18
- C[C@](N)(N=O)[C@](C)(N)O → CC(=N)C(C)(N)N=O.O: 57, 14
- COC(=O)/C=N/CCC(=O)O → COC(=O)/C=N/CC=C=O.O: 80, 40
- C=C[C@@]1([C@H](O)S)CC1(O)O → C=CC1(C=S)CC1(O)O.O: 39, 13
- C[Si](C)(C)C/N=C\CO → C=C=NC[Si](C)(C)C.O: 83, 13
- C/C(O)=C(\CO)CC(C)NS → C=C=C(CO)CC(C)NS.O: 82, 33